Loss of ketene: 12 computed examples (gas phase, electronic energies; products apart; closed-shell steps only; ±3 kJ/mol)

barrier, reaction energy in kJ/mol
C#CC(C=O)(OC=C)C(=C)C>>C=C=C(C=O)C(=C)C.C=C=O  206  -31
CC(=O)Oc1ccon1>>C=C=O.O=c1cco[nH]1  208  +150
CC(=O)Oc1ccon1>>C=C=O.Oc1ccon1  269  +130
CC(=O)Cc1ccon1>>C=C1C=CON1.C=C=O  276  +241
C=C(C)C(Br)(CO)C(C)=O>>C=C=O.CC(C)=C(Br)CO  302  +120
CC(=O)Nc1ccon1>>C=C=O.N=c1cco[nH]1  322  +245
CC(=O)Nc1ccon1>>C=C=O.Nc1ccon1  331  +161
CC(=O)C1CSCCO1>>C1CSCCO1.C=C=O  373  +101
CC/C(CC(C)=O)=N\C>>C=C=O.CC/C(C)=N\C  375  +118
CC(=O)c1ccon1>>C=C=O.c1cnoc1  377  +128
CC(=O)Cc1ccon1>>C=C=O.Cc1ccon1  379  +112
CC(=O)CC(F)N(C)C>>C=C=O.CC(F)N(C)C  392  +111